Easiest reactions found, calculated (gas phase, electronic energies; reactants and products apart; closed-shell steps only; from a machine-learned potential, ±0.7 kcal/mol)

Reactant: CS(=O)(=O)C(C=O)/C=C\N
Product: CS(=O)([O-])=C(C=O)CC=[NH2+]
Barrier: 57.4 kcal/mol
Reaction energy: 23.9 kcal/mol

Reactant: CCC/C(C)=C(\N)CO
Product: C=C.C=C(C)C(N)CO
Barrier: 65.5 kcal/mol
Reaction energy: 28.9 kcal/mol

Reactant: CCC/C(C)=C(\N)CO
Product: CCCC(C)C(=N)CO
Barrier: 70.1 kcal/mol
Reaction energy: -2.5 kcal/mol

Reactant: CCC/C(C)=C(\N)CO
Product: C=C(N)C(=C)CCC.O
Barrier: 71.1 kcal/mol
Reaction energy: 9.1 kcal/mol

Reactant: CCC/C(C)=C(\N)CO
Product: CCC/C(C)=C(\[NH3+])[CH-]O
Barrier: 78.6 kcal/mol
Reaction energy: 63.8 kcal/mol

Reactant: CCC/C(C)=C(\N)CO
Product: C=C(N)/C(C)=C\CC.O
Barrier: 85.9 kcal/mol
Reaction energy: 9.9 kcal/mol

Reactant: CCC/C(C)=C(\N)CO
Product: C=O.CCC/C(C)=C\N
Barrier: 105.0 kcal/mol
Reaction energy: 20.4 kcal/mol

Reactant: C/C(N)=C\C(S)(Cl)CO
Product: CC(N)(Cl)/C=C(/S)CO
Barrier: 22.8 kcal/mol
Reaction energy: 1.7 kcal/mol

Reactant: C/C(N)=C\C(S)(Cl)CO
Product: C/C(N)=C\C(=S)CO.Cl
Barrier: 23.8 kcal/mol
Reaction energy: 3.9 kcal/mol

Reactant: C/C(N)=C\C(S)(Cl)CO
Product: C=C(N)/C=C(\Cl)CO.S
Barrier: 43.2 kcal/mol
Reaction energy: 21.0 kcal/mol

Reactant: C/C(N)=C\C(S)(Cl)CO
Product: C[C@@]1(N)C[C@](S)(Cl)CO1
Barrier: 53.8 kcal/mol
Reaction energy: -10.4 kcal/mol

Reactant: CC#CNF.CC(Cl)=C=S
Product: CC(=C=N)S/C(F)=C(/C)Cl
Barrier: 15.4 kcal/mol
Reaction energy: -86.8 kcal/mol

Reactant: CC#CNF.CC(Cl)=C=S
Product: CC(=C=N)C(C)(Cl)C(F)=S
Barrier: 17.9 kcal/mol
Reaction energy: -94.6 kcal/mol

Reactant: C=C/C=C\OC.COCOCC#N
Product: CO/C=C\CCN=C=COCOC
Barrier: 53.2 kcal/mol
Reaction energy: 14.9 kcal/mol

Reactant: C=C/C=C\OC.COCOCC#N
Product: C=C=CC(/N=C/COCOC)OC
Barrier: 58.9 kcal/mol
Reaction energy: 12.5 kcal/mol

Reactant: COCOCC(=O)O.c1cc[nH]c1
Product: COCOCC(=O)OC1CC=CN1
Barrier: 37.0 kcal/mol
Reaction energy: 7.0 kcal/mol

Reactant: COCOCC(=O)O.c1cc[nH]c1
Product: COCOCC(=O)OC1C=CNC1
Barrier: 37.2 kcal/mol
Reaction energy: 8.6 kcal/mol

Reactant: COCOCC(=O)O.c1cc[nH]c1
Product: COCOCC(=O)n1cccc1.O
Barrier: 62.0 kcal/mol
Reaction energy: 2.0 kcal/mol